Isomers, calculated energies in kcal/mol (gas phase, no zero-point energy; best shapes found)

isomer,energy
CC1=CCCC(Cl)C1,0
C=CCC(C)(Cl)C=C,25 ± 1
C=CCC/C=C(\C)Cl,25 ± 1
C[C@@]1(Cl)C[C@@H]2CC[C@@H]21,31 ± 1

---

isomer,energy
C[C@@H](N)CS[C@@H](C)C=O,0
C[C@H](C=O)SC[C@@H](C)N,0
C/C(=C\O)SCC(C)N,7 ± 1

---

isomer,energy
CNC1=CN(C)C2(CC2)C1=S,0
C/N=C1/CN(C)C2(CC2)C1=S,16 ± 1
C=NC1=C(S)C2(CC2)N(C)C1,17 ± 1
C=[NH+]C1=C([S-])C2(CC2)N(C)C1,22 ± 1
C=[N+]1CC(NC)=C([S-])C12CC2,40 ± 2

---

isomer,energy
C/N=C(C=N)\C=N/[SiH3],0
C=NC1(C=N)CN1[SiH3],10 ± 1
C=N/C(=C/N)CN=[SiH2],20 ± 1
C/N=C(/C=N)CN=[SiH2],21 ± 1
C=N[C-](C=N)[N+](=C)[SiH3],24 ± 1

---

isomer,energy
C[C@@H]1C=C2CSCC[C@H]2CC1,0
C/C=C/C1=C(CC)CCSC1,18 ± 1
CC[C@@]12CCSCC1=C[C@H]2C,30 ± 1
CC/C=C1/CS[C@@H]2C[C@]12CC,31 ± 1
C/C=C/C(C=S)=C(CC)CC,35 ± 1
C=C/C(CC)=C(/C=C/C)CS,36 ± 1

---

isomer,energy
CC[C@]1(C)SC(=N)C[C@H]1C,0
CC[C@@]1(S)CC(=N)C[C@H]1C,8 ± 1
CC[C@](C)(S)[C@H](C)CC#N,8 ± 1
CC[C@@]12C[C@@](N)(C[C@H]1C)S2,12 ± 1
CCC(=S)C(C)CC(C)=N,18 ± 1